Easiest reactions found, calculated (electronic energies, gas phase; products apart; closed-shell steps only; from a machine-learned potential)

reactant: CCC(C)C(=O)N(O)CC
product: CCC(C)C(=O)[NH+]([O-])CC
barrier: 55.6 ± 0.7 kcal/mol
reaction energy: +29.5 ± 0.7 kcal/mol

reactant: CCC(C)C(=O)N(O)CC
product: C/C=N/C(=O)C(C)CC.O
barrier: 69.4 ± 0.7 kcal/mol
reaction energy: -18.1 ± 0.7 kcal/mol

reactant: CCC(C)C(=O)N(O)CC
product: CC/C(C)=C(\O)N(O)CC
barrier: 74.0 ± 0.7 kcal/mol
reaction energy: +22.8 ± 0.7 kcal/mol

reactant: CCC(C)C(=O)N(O)CC
product: C=C.CCC(C)C(=O)NO
barrier: 86.1 ± 0.7 kcal/mol
reaction energy: +24.3 ± 0.7 kcal/mol

reactant: CCC(C)C(=O)N(O)CC
product: CCC(C)O.CCN=C=O
barrier: 90.4 ± 2.2 kcal/mol
reaction energy: -16.9 ± 0.7 kcal/mol

reactant: CCC(C)C(=O)N(O)CC
product: C=NC(=O)C(C)CC.CO
barrier: 105.9 ± 0.7 kcal/mol
reaction energy: +3.0 ± 0.7 kcal/mol

reactant: CNC(F)(F)Cl
product: CN=C(F)F.Cl
barrier: 35.2 ± 0.4 kcal/mol
reaction energy: +14.7 ± 0.4 kcal/mol

reactant: CNC(F)(F)Cl
product: C/N=C(/F)Cl.F
barrier: 54.0 ± 0.4 kcal/mol
reaction energy: +14.7 ± 0.4 kcal/mol

reactant: CNC(F)(F)Cl
product: C/N=C(\F)Cl.F
barrier: 55.4 ± 0.5 kcal/mol
reaction energy: +16.2 ± 0.4 kcal/mol

reactant: CNC(F)(F)Cl
product: CC(F)(F)NCl
barrier: 93.4 ± 0.5 kcal/mol
reaction energy: +16.7 ± 0.4 kcal/mol

reactant: CNC(F)(F)Cl
product: CF.N=C(F)Cl
barrier: 97.2 ± 0.4 kcal/mol
reaction energy: +23.0 ± 0.4 kcal/mol

reactant: C/C(O)=C/C(=S)Br
product: CC(=O)/C=C(\S)Br
barrier: 7.9 ± 0.5 kcal/mol
reaction energy: +5.4 ± 0.5 kcal/mol

reactant: C/C(O)=C/C(=S)Br
product: Br.CC(=O)C=C=S
barrier: 24.6 ± 0.5 kcal/mol
reaction energy: +23.2 ± 0.6 kcal/mol

reactant: C/C(O)=C/C(=S)Br
product: Br.CC(O)=C=C=S
barrier: 48.1 ± 0.5 kcal/mol
reaction energy: +38.6 ± 0.5 kcal/mol

reactant: C/C(O)=C/C(=S)Br
product: CC(O)=C=C(S)Br
barrier: 74.7 ± 0.5 kcal/mol
reaction energy: +33.6 ± 0.5 kcal/mol